Calculated relative energies of isomers, kcal/mol (gas phase, electronic energies; best shapes found; machine-learned potential, ±0.6 kcal/mol)

| isomer | energy |
|---|---|
| CC(C)(C=O)OC#N | 0 |
| CO/C=C(\C)OC#N | 23 |
| COc1[nH+][c-]oc1C | 25 |